Isomers by computed energy, kJ/mol (electronic energies, gas phase; best shapes found; ±3 kJ/mol)

C=NC1(CC)CCCO1 < C=CCC(O)(CC)N=C < C=CCO/C(CC)=N\C
0, 37, 63